Calculated reactions (gas phase, electronic energies; products in contact; closed-shell steps only; ±0.5 kcal/mol)

reactant: C[P:3](C)[CH2:1]C(=O)[O-:2]
product: C[P:3](C)[O:2]C([O-])=[CH2:1]
bonds: broken C1-P3; formed O2-P3
reaction energy: 19 kcal/mol
barrier: 40 kcal/mol

reactant: CP(C)[CH2:1]C(=O)[O-:2]
product: CP(C)/[CH:1]=C(/[O-])[OH:2]
bonds: broken C1-H3; formed O2-H3
reaction energy: 16 kcal/mol
barrier: 47 kcal/mol

reactant: Nc1cc[c:3]([CH2:1]C(=O)[O-:2])cc1
product: Nc1cc[c:3]([O:2]C([O-])=[CH2:1])cc1
bonds: broken C1-C3; formed O2-C3
reaction energy: 32 kcal/mol
barrier: 68 kcal/mol

reactant: CN(C)[CH2:1]C(=O)[O-:2]
product: CN(C)/[CH:1]=C(\[O-])[OH:2]
bonds: broken C1-H3; formed O2-H3
reaction energy: 26 kcal/mol
barrier: 53 kcal/mol

reactant: CN(C[C:1]([O-])=[O:2])[CH3:3]
product: CN1C[C:1]([O-])([OH:2])[CH2:3]1
bonds: broken C3-H4; formed C1-C3, O2-H4
reaction energy: 42 kcal/mol
barrier: 57 kcal/mol

reactant: C[N:3]([CH2:1]C(=O)[O-:2])[CH3:4]
product: C[N:3]=[CH2:4].[O-]C(=[CH2:1])[OH:2]
bonds: broken C1-N3, C4-H5; formed O2-H5
reaction energy: 31 kcal/mol
barrier: 64 kcal/mol

reactant: C[N:3]([CH2:1][C:2](=O)[O-])[CH3:4]
product: C[N:3]=[CH2:1].O=[C:2]=O.[CH3-:4]
bonds: broken C1-C2, N3-C4
reaction energy: 62 kcal/mol
barrier: 80 kcal/mol

reactant: O=C([CH2:1]Oc1ccccc1)[O-:2]
product: [O-]/C(=[CH:1]\Oc1ccccc1)[OH:2]
bonds: broken C1-H3; formed O2-H3
reaction energy: 25 kcal/mol
barrier: 53 kcal/mol

reactant: O=[C:2]([O-])[CH2:1][O:3][c:4]1ccccc1
product: O=[C:2]([O-])[O:3][CH2:1][c:4]1ccccc1
bonds: broken C1-C2, O3-C4; formed C1-C4, C2-O3
reaction energy: -13 kcal/mol
barrier: 81 kcal/mol

reactant: N#Cc1ccc([CH2:1][C:2](=O)[O-])cc1
product: N#Cc1ccc([CH2-:1])cc1.O=[C:2]=O
bonds: broken C1-C2
reaction energy: 16 kcal/mol
barrier: 18 kcal/mol

reactant: N#Cc1ccc([CH2:1]C(=O)[O-:2])cc1
product: N#Cc1ccc(/[CH:1]=C(\[O-])[OH:2])cc1
bonds: broken C1-H3; formed O2-H3
reaction energy: 2 kcal/mol
barrier: 41 kcal/mol

reactant: N#Cc1ccc([CH2:1]C(=O)[O-:2])cc1
product: N#Cc1ccc(/[CH:1]=C(/[O-])[OH:2])cc1
bonds: broken C1-H3; formed O2-H3
reaction energy: 4 kcal/mol
barrier: 41 kcal/mol

reactant: N#Cc1cc[c:3]([CH2:1]C(=O)[O-:2])cc1
product: N#Cc1cc[c:3]([O:2]C([O-])=[CH2:1])cc1
bonds: broken C1-C3; formed O2-C3
reaction energy: 28 kcal/mol
barrier: 55 kcal/mol

reactant: N#Cc1ccc(CC(=O)[O-:1])c[cH:2]1
product: N#Cc1ccc(CC(=O)[OH:1])c[c-:2]1
bonds: broken C2-H3; formed O1-H3
reaction energy: 42 kcal/mol
barrier: 79 kcal/mol

reactant: C[CH2:1]C(=O)[O-:2]
product: C/[CH:1]=C(\[O-])[OH:2]
bonds: broken C1-H3; formed O2-H3
reaction energy: 25 kcal/mol
barrier: 55 kcal/mol

reactant: [O-][C:2](C[CH3:1])=[O:3]
product: [O-][C:2]1([OH:3])C[CH2:1]1
bonds: broken C1-H4; formed C1-C2, O3-H4
reaction energy: 55 kcal/mol
barrier: 67 kcal/mol

reactant: O=[C:3]([CH2:2][CH3:1])[O-:4]
product: O=[C-:3][OH:4].[CH2:1]=[CH2:2]
bonds: broken C1-H5, C2-C3; formed O4-H5
reaction energy: 62 kcal/mol
barrier: 72 kcal/mol

reactant: O=C([CH2:2][CH3:1])[O-:3]
product: [O-]C(=[CH2:2])[O:3][CH3:1]
bonds: broken C1-C2; formed C1-O3
reaction energy: 37 kcal/mol
barrier: 102 kcal/mol

reactant: CC(=O)[NH:2]CC(=O)[O-:1]
product: C/C([O-])=[N:2]/CC(=O)[OH:1]
bonds: broken N2-H3; formed O1-H3
reaction energy: 9 kcal/mol
barrier: 11 kcal/mol

reactant: O=C(CNC(=O)[CH3:2])[O-:1]
product: O=C(CNC([O-])=[CH2:2])[OH:1]
bonds: broken C2-H3; formed O1-H3
reaction energy: 32 kcal/mol
barrier: 34 kcal/mol

reactant: CC(=O)N[CH2:1]C(=O)[O-:2]
product: CC(=O)N/[CH:1]=C(\[O-])[OH:2]
bonds: broken C1-H3; formed O2-H3
reaction energy: 26 kcal/mol
barrier: 59 kcal/mol

reactant: C[C:3](N[CH2:1]C([O-])=[O:2])=[O:4]
product: C[C:3]1([OH:4])N[CH:1]=C([O-])[O:2]1
bonds: broken C1-H5; formed O2-C3, O4-H5
reaction energy: 46 kcal/mol
barrier: 60 kcal/mol

reactant: O=C(C[NH:2][C:3](=O)[CH3:4])[O-:1]
product: O=C1C[N:2]=[C:3]([O-])[O:1]1.[CH4:4]
bonds: broken N2-H5, C3-C4; formed O1-C3, C4-H5
reaction energy: 12 kcal/mol
barrier: 72 kcal/mol

reactant: C=C[CH2:1]C(=O)[O-:2]
product: C=C/[CH:1]=C(\[O-])[OH:2]
bonds: broken C1-H3; formed O2-H3
reaction energy: 11 kcal/mol
barrier: 47 kcal/mol

reactant: C=C[CH2:1]C(=O)[O-:2]
product: C=C/[CH:1]=C(/[O-])[OH:2]
bonds: broken C1-H3; formed O2-H3
reaction energy: 11 kcal/mol
barrier: 47 kcal/mol

reactant: C=[CH:3][CH2:1]C(=O)[O-:2]
product: C=[CH:3][O:2]C([O-])=[CH2:1]
bonds: broken C1-C3; formed O2-C3
reaction energy: 28 kcal/mol
barrier: 63 kcal/mol

reactant: O=C(CC=[CH2:2])[O-:1]
product: O=C(CC=[CH-:2])[OH:1]
bonds: broken C2-H3; formed O1-H3
reaction energy: 48 kcal/mol
barrier: 67 kcal/mol

reactant: [O-][C:1](C[CH:3]=[CH2:4])=[O:2]
product: O=[C:1]1C[CH:3]([O-:2])[CH2:4]1
bonds: broken C1-O2; formed C1-C4, O2-C3
reaction energy: 42 kcal/mol
barrier: 75 kcal/mol